Computed reactions, easiest found (gas phase, no zero-point energy; products in contact)

**C[C@]1(SN(N)S)C[C@@H]1N**
1. C[C@]1(SN=[NH2+])C[C@@H]1N.[SH-]; energy change 101 ± 3 kJ/mol, activation energy 128 ± 3 kJ/mol
2. C[C@]1(SN([NH3+])[S-])C[C@@H]1N; energy change 92 ± 3 kJ/mol, activation energy 139 ± 3 kJ/mol
3. CC(=S)CC(N)N(N)S; energy change -95 ± 3 kJ/mol, activation energy 167 ± 3 kJ/mol

---

**CSCO/C=C/C1CO1**
1. CSCOC/C=C\C=O; energy change -76 ± 3 kJ/mol, activation energy 201 ± 3 kJ/mol
2. CSCO/C=C/C(C)=O; energy change -133 ± 3 kJ/mol, activation energy 275 ± 9 kJ/mol